Computed reactions, easiest found (gas phase, no zero-point energy; reactants and products apart; closed-shell steps only)

reactant: CC(C)C[Si](C)(C)Cl.CN
product: CC(C)C.CN[Si](C)(C)Cl
barrier: 59.9 ± 0.7 kcal/mol
reaction energy: -17.5 ± 0.7 kcal/mol

reactant: C1=CCC=C1.CSC[Si](C)(C)Cl
product: C[Si](C)(Cl)CSCC1C=CCC1
barrier: 53.1 ± 2.2 kcal/mol
reaction energy: -18.6 ± 0.8 kcal/mol

reactant: C1=CCC=C1.CSC[Si](C)(C)Cl
product: CSC[Si](C)(C)[C@H]1C=C[C@@H](Cl)C1
barrier: 54.5 ± 0.8 kcal/mol
reaction energy: +12.1 ± 0.8 kcal/mol

reactant: C1=CCC=C1.CSC[Si](C)(C)Cl
product: CSC[Si@](C)(Cl)C[C@@H]1C=CCC1
barrier: 55.9 ± 0.8 kcal/mol
reaction energy: -15.3 ± 0.8 kcal/mol

reactant: C1=CCC=C1.CSC[Si](C)(C)Cl
product: C.CSC[Si](C)(Cl)C1=CCC=C1
barrier: 85.2 ± 0.8 kcal/mol
reaction energy: -2.1 ± 0.8 kcal/mol

reactant: C1=CCC=C1.CSC[Si](C)(C)Cl
product: C[Si](C)(Cl)CSCC1CC=CC1
barrier: 87.7 ± 0.8 kcal/mol
reaction energy: -18.8 ± 0.8 kcal/mol

reactant: C[Si](C)(Cl)Cc1ccco1.c1c[nH]cn1
product: C[Si](C)(Cl)C[C@]12C=C[C@H](O1)[C@H]1NC=N[C@H]12
barrier: 35.0 ± 1.1 kcal/mol
reaction energy: +6.3 ± 1.1 kcal/mol

reactant: C[Si](C)(Cl)Cc1ccco1.c1c[nH]cn1
product: C[Si](C)(Cl)CC1=C[C@H]([C@@H]2C=NC=N2)CO1
barrier: 45.3 ± 1.1 kcal/mol
reaction energy: +6.3 ± 1.1 kcal/mol

reactant: C[Si](C)(Cl)Cc1ccco1.c1c[nH]cn1
product: C[Si](C)(Cl)[C@H](c1ccco1)[C@H]1C=NCN1
barrier: 55.9 ± 1.1 kcal/mol
reaction energy: +5.9 ± 1.1 kcal/mol

reactant: C[Si](C)(Cl)Cc1ccco1.c1c[nH]cn1
product: C[Si@](Cl)(Cc1ccco1)C[C@H]1C=NCN1
barrier: 72.2 ± 1.1 kcal/mol
reaction energy: +8.1 ± 1.1 kcal/mol

reactant: CC(=O)O.C[Si](C)(Cl)CS.O
product: CC(=O)O.CS.C[Si](C)(O)Cl
barrier: 39.6 ± 0.8 kcal/mol
reaction energy: -24.4 ± 0.8 kcal/mol

reactant: COCC[Si](C)(C)Cl.CS
product: C.COCC[Si](C)(Cl)SC
barrier: 56.3 ± 0.7 kcal/mol
reaction energy: -15.5 ± 0.7 kcal/mol

reactant: CC1S/C1=C(/N)N=C=NN
product: C/C=C1/S/C(=N\N)N=C1N
barrier: 17.7 ± 0.7 kcal/mol
reaction energy: -47.6 ± 0.7 kcal/mol

reactant: CC1S/C1=C(/N)N=C=NN
product: C/C=C1/S/C(=N/N)N=C1N
barrier: 21.8 ± 2.1 kcal/mol
reaction energy: -48.3 ± 0.7 kcal/mol

reactant: CC1S/C1=C(/N)N=C=NN
product: C/C=C1/SC1(N)N=C=NN
barrier: 26.2 ± 2.1 kcal/mol
reaction energy: +1.6 ± 0.7 kcal/mol

reactant: CS.C[Si](C)(Cl)CC(F)F
product: C.CS[Si](C)(Cl)CC(F)F
barrier: 56.1 ± 0.7 kcal/mol
reaction energy: -16.2 ± 0.7 kcal/mol

reactant: CS.C[Si](C)(Cl)CC(F)F
product: CCl.C[Si](C)(S)CC(F)F
barrier: 81.5 ± 0.7 kcal/mol
reaction energy: +14.2 ± 0.7 kcal/mol

reactant: CC([SiH3])CF.OCCCF
product: CC(CF)[SiH2]OCCCF.[H][H]
barrier: 40.8 ± 0.7 kcal/mol
reaction energy: -17.7 ± 0.7 kcal/mol

reactant: CC([SiH3])CF.OCCCF
product: CC(CF)[SiH2]F.CCCO
barrier: 64.2 ± 0.7 kcal/mol
reaction energy: -51.4 ± 0.7 kcal/mol

reactant: CC([SiH3])CF.OCCCF
product: CC(CF)[SiH2]O.CCCF
barrier: 68.0 ± 0.7 kcal/mol
reaction energy: -43.6 ± 0.7 kcal/mol

reactant: CC([SiH3])CF.OCCCF
product: C[C@H](CF)[SiH2][C@@H](CO)CF.[H][H]
barrier: 78.7 ± 0.7 kcal/mol
reaction energy: +7.2 ± 0.7 kcal/mol